Loss of hydrogen bromide, calculated (gas phase, electronic energies; products apart; closed-shell steps only; ±0.6 kcal/mol)

(reaction energy; kcal/mol)
- NC(=O)[C@H]1O[C@H]1Br → Br.O=CC1NC1=O: +31
- NOC(COCO)C(=O)Br → Br.O=C1NOC1COCO: +17
- C[C@H]1CCN=N[C@@]1(Br)CN → Br.CC1CC=NN=C1CN: +7
- CO/C(SC(C)(O)Br)=C(/C)Cl → Br.C=C(O)S/C(OC)=C(\C)Cl: +22
- C/C=C(/C)[SiH](N)Br → Br.C=C/C(C)=[SiH]/N: +75
- CC(C)=CCC(=O)Br → Br.CC(C)=CC=C=O: +27
- CC(C)=CCC(=O)Br → Br.CC1=CCC(=O)C1: +7
- C[C@]1(Br)S[C@H]1CF → Br.C=C1SC1CF: +27
- CC=C=C1[C@H](C)[C@]1(O)Br → Br.CC=C=C1C(=O)C1C: +18
- C=C1C[C@H](C)[C@H]1Br → Br.C=C1C=C(C)C1: +21
- CC1(C)CC[C@H](N)[C@H]1Br → Br.CC1(C)C=C(N)CC1: +15
- COC1C=C=C(Br)CC1 → Br.COC1=CC#CCC1: +30